Lowest calculated barriers found (electronic energies, gas phase; products apart, ions in contact; closed-shell steps only)

Start: CC(C)(C)CO[O-]

| product | barrier (kcal/mol) | reaction energy (kcal/mol) | kind |
|---|---|---|---|
| CC(C)(C)C=O.[OH-] | 31 ± 1 | -38 ± 1 | loss of hydroxide |
| CC(C)(C)OC[O-] | 61 ± 1 | -55 ± 1 |  |
| C=O.CC(C)(C)[O-] | 76 ± 2 | -48 ± 1 | loss of formaldehyde |
| C=C(C)C.CO[O-] | 78 ± 1 | 19 ± 1 |  |

Start: O=C1N[C@]2(F)C[C@@H]2S1

| product | barrier (kcal/mol) | reaction energy (kcal/mol) | kind |
|---|---|---|---|
| C=C1NC(=O)SC1F | 50 ± 1 | -11 ± 1 |  |
| OC1=N[C@]2(F)C[C@@H]2S1 | 52 ± 1 | 11 ± 1 | [1,3] hydrogen shift |
| F.O=C1N=C2CC2S1 | 70 ± 1 | 45 ± 1 | loss of hydrogen fluoride |
| O=C=N[C@]1(F)C[C@@H]1S | 71 ± 1 | 15 ± 1 |  |
| F.O=C1NC2=C(C2)S1 | 78 ± 1 | 47 ± 1 | loss of hydrogen fluoride |
| CC1SC(=O)N=C1F | 83 ± 1 | -14 ± 1 |  |

Start: NCC(CF)/N=N\C(=S)Br

| product | barrier (kcal/mol) | reaction energy (kcal/mol) | kind |
|---|---|---|---|
| NC/C(CF)=N/N=C(\S)Br | 25 ± 1 | -18 ± 1 | [1,5] hydrogen shift |

Start: CCCC(C)ONC

| product | barrier (kcal/mol) | reaction energy (kcal/mol) | kind |
|---|---|---|---|
| C=N.CCCC(C)O | 60 ± 1 | -16 ± 1 |  |
| C.C=CC(C)ONC | 96 ± 2 | 23 ± 1 | loss of methane |

Start: CCN1CCC(C)(N)C1

| product | barrier (kcal/mol) | reaction energy (kcal/mol) | kind |
|---|---|---|---|
| CCN1CC=C(C)C1.N | 75 ± 1 | 16 ± 1 | loss of ammonia |
| C.CCN1CCC(=N)C1 | 87 ± 2 | 15 ± 1 | loss of methane |
| CCN(CC)CC(C)=N | 95 ± 1 | 10 ± 1 |  |
| C=C(N)CCN(C)CC | 98 ± 1 | 16 ± 1 |  |

Start: C[C@H](N)[C@@]1(N)NOCN1CN

| product | barrier (kcal/mol) | reaction energy (kcal/mol) | kind |
|---|---|---|---|
| C=NCN.CC(N)/C(N)=[NH+]/[O-] | 28 ± 1 | 20 ± 1 | retro-[3+2] cycloaddition |
| CC(N)C(N)(N)N(C=O)CN | 60 ± 2 | -50 ± 1 |  |
| C[C@H](N)[C@@](N)(N=O)N(C)CN | 72 ± 1 | 20 ± 1 |  |